Calculated barriers (gas phase, electronic energies; from a machine-learned potential)

From CCOCC#CC=S
  C=C=CC=S.CC=O   barrier 43.1 ± 0.6 kcal/mol
  C/C=[O+]\CC=C=C[S-]   barrier 47.4 ± 2.1 kcal/mol
  CCOC=C=C=CS   barrier 48.8 ± 0.6 kcal/mol
  C1=C(C2CCOC2)S1   barrier 62.0 ± 0.6 kcal/mol
  C=C=C=C=S.CCO   barrier 65.3 ± 0.6 kcal/mol
  C=C.OCC#CC=S   barrier 72.1 ± 0.6 kcal/mol